Easiest reactions found, calculated (electronic energies, gas phase; products apart; closed-shell steps only; ±3 kJ/mol)

# C[C@@H]1CC[C@H](O)[SiH2]C1=S

| product | barrier (kJ/mol) | reaction energy (kJ/mol) | kind |
|---|---|---|---|
| C/C=C/CC(O)[SiH2]C=S | 258 | 92 |  |
| C[C@@H]1CC[C@@H]2O[Si@@H]2C1=S.[H][H] | 261 | 85 | loss of hydrogen |
| C[C@@H](C=S)CC[C@@H]1O[SiH2]1 | 283 | 53 |  |
| CC1CC=C[SiH2]C1=S.O | 291 | 27 | loss of water |
| CCCCC1OC(=S)[SiH2]1 | 372 | 63 |  |

---

# CC(C)(C)O[N+](=O)/C=C\CF

| product | barrier (kJ/mol) | reaction energy (kJ/mol) | kind |
|---|---|---|---|
| CC(C)CO[N+](=O)/C=C\CF | 118 | 25 |  |
| CC(C)(C)O/[N+](O)=C/C=C/F | 123 | -40 | [1,5] hydrogen shift |

---

# C[C@@H](S)C[C@@H]1COP1

| product | barrier (kJ/mol) | reaction energy (kJ/mol) | kind |
|---|---|---|---|
| C=CCC(C)S.O=P | 183 | 75 | retro-[2+2] cycloaddition |
| CC1CCCOPS1 | 226 | -122 |  |
| CC(S)C/C=C/OP | 334 | 27 |  |
| CC(S)CC(=P)CO | 341 | 44 |  |

---

# O=C1CCNC1=S

| product | barrier (kJ/mol) | reaction energy (kJ/mol) | kind |
|---|---|---|---|
| O=C1CCN=C1S | 170 | 16 | [1,3] hydrogen shift |
| OC1=CCNC1=S | 312 | -13 | [1,3] hydrogen shift |
| O=C=CCNC=S | 345 | 86 |  |
| N=CCC(=O)C=S | 360 | 114 |  |

---

# C/C(=C\N)CC(C)C

| product | barrier (kJ/mol) | reaction energy (kJ/mol) | kind |
|---|---|---|---|
| C=C(C)CN.C=CC | 269 | 123 | loss of propene |
| CC(C)CC(C)C=N | 301 | 1 | [1,3] hydrogen shift |

---

# C[C@@H]([C@H](O)Cl)[C@H]1SN1N

| product | barrier (kJ/mol) | reaction energy (kJ/mol) | kind |
|---|---|---|---|
| C[C@@H]([C@H](O)Cl)[C@@H](S)N=N | 112 | -35 |  |
| C[C@H](/C(S)=N\N)[C@H](O)Cl | 148 | -65 |  |
| C[C@@H](C=O)[C@H]1SN1N.Cl | 161 | 61 | loss of hydrogen chloride |
| C[C@H](C(=S)NN)[C@H](O)Cl | 185 | -116 |  |